Isomers, calculated energies in kcal/mol (electronic energies, gas phase; best shapes found; ±0.6 kcal/mol)

| isomer | energy |
|---|---|
| C=C1CNC(C)(P)C1=N | 0.0 |
| C=C1CN[C@@]2(C)P[C@@]12N | 1.3 |
| CC(=P)N1CC(C)=C1N | 17.6 |
| C[C@]1(P)C(=N)[C@@]2(C)CN12 | 25.7 |
| C=C1CN2[C@@]1(N)[C@]2(C)P | 33.3 |
| C=C=C(N)C(C)(P)N=C | 33.5 |